Dissociation: 6 computed examples (electronic energies, gas phase; closed-shell steps only; machine-learned potential)

(barrier; kcal/mol)
- N[C@@]1(Cl)N[Si@@](N)(O)CO1 → N[Si]1(O)COC(=[NH2+])N1.[Cl-]: 3.1 ± 0.6
- N[C@@]1(Cl)CC(S)=C[C@@H]1O → [Cl-].[NH2+]=C1CC(S)=CC1O: 22.9 ± 0.6
- CN(C)/C=C(\[O-])F → CN(C)C=C=O.[F-]: 26.6 ± 0.5
- N[C@@]1(Cl)/C(=C/S)[C@@H]1NS → [Cl-].[NH2+]=C1/C(=C/S)C1NS: 31.2 ± 0.7
- CC1(C)OC=C1CCl → C=C1C=[O+]C1(C)C.[Cl-]: 40.3 ± 0.6
- C/C(O)=C(\C)OC(N)F → C/C([O-])=C(\C)O.[NH2+]=CF: 58.4 ± 2.1